Calculated reaction energies (electronic energies, gas phase; products apart; closed-shell steps only; machine-learned potential, ±0.7 kcal/mol)

{"reactant": "CCC1OCCO/C1=N\\C", "reactions_kcal_mol": [{"product": "C=COC(CC)C(=O)NC", "reaction_energy": -12}, {"product": "C=COC(CC)/C(O)=N/C", "reaction_energy": 3}, {"product": "CCC(/C=N/C)OCC=O", "reaction_energy": 12}, {"product": "C=CO/C(=N\\C)C(O)CC", "reaction_energy": 9}, {"product": "CCC(C#N)OCCOC", "reaction_energy": 8}, {"product": "C=NC(=O)C(CC)OCC", "reaction_energy": 3}, {"product": "C/C=C\\OCC.CN=C=O", "reaction_energy": 9}]}